Calculated barriers (electronic energies, gas phase; relative to separate molecules; closed-shell steps only; machine-learned potential)

**CCC(=S)CC(C)N**

| product | barrier (kJ/mol) | kind |
|---|---|---|
| C=C(S)CC.CC=N | 148 ± 2 |  |
| CC/C(S)=C/C(C)N | 184 ± 2 |  |
| C/C=C(\S)CC(C)N | 263 ± 2 | [1,3] hydrogen shift |
| CC[C@H]1C[C@H](C)NS1 | 290 ± 2 |  |
| C=C.CC(N)CC=S | 293 ± 9 | loss of ethylene |

**CN1CC1/N=C(/F)C(=O)F**

| product | barrier (kJ/mol) | kind |
|---|---|---|
| CN1CC(F)N=C(F)C1=O | 189 ± 3 |  |
| CN1C/C1=N\C(F)=C(/O)F | 242 ± 3 | [1,5] hydrogen shift |
| C=NC(C)/N=C(/F)C(=O)F | 292 ± 9 |  |
| C/N=C/C=N\C(F)C(=O)F | 296 ± 3 |  |

**C#CC(CC)CSC**

| product | barrier (kJ/mol) | kind |
|---|---|---|
| C=C.C=C=CCSC | 251 ± 2 | loss of ethylene |
| C.C#CC(C=S)CC | 334 ± 9 | loss of methane |
| C=C1[C@H](CC)[C@@H]1SC | 426 ± 2 |  |
| C=C1[C@H](C)[C@H]1CSC | 434 ± 2 |  |

**CC1C=CCC(=O)C1=O**

| product | barrier (kJ/mol) | kind |
|---|---|---|
| CC1C=CC=C(O)C1=O | 274 ± 2 | [1,3] hydrogen shift |
| C[C@H]1[C@@H]2C=CC(=O)[C@]12O | 286 ± 2 |  |
| CC1=C(O)C(=O)CC=C1 | 287 ± 2 | [1,3] hydrogen shift |
| C.O=C1C=CC=CC1=O | 297 ± 8 | loss of methane |
| C=C/C=C(/C)C(=O)C=O | 298 ± 2 |  |
| C/C=C/C=C\C(=O)C=O | 319 ± 2 |  |

**C[Si]1(CO)NO1.N#CN1COO1**

| product | barrier (kJ/mol) | kind |
|---|---|---|
| C[Si]1(COC(=N)N2COO2)NO1 | 202 ± 4 | addition |

**C/N=C/C1CN1.CC(Cl)=C=CO**

| product | barrier (kJ/mol) | kind |
|---|---|---|
| C=N[C@H]([C@@H]1CN1)[C@@](C)(Cl)/C=C\O | 131 ± 4 | addition |
| C=N[C@H]([C@@H]1CN1)[C@](C)(Cl)/C=C\O | 138 ± 4 | addition |

**C=NC(C)/N=C/C(=O)O**

| product | barrier (kJ/mol) | kind |
|---|---|---|
| C=NC(C)/[NH+]=C/C(=O)[O-] | 81 ± 3 | [1,4] hydrogen shift |
| C#N.C/C=N/CC(=O)O | 187 ± 3 | loss of hydrogen cyanide |
| C/C=N/C.N#CC(=O)O | 201 ± 3 |  |
| C/C=N\C.N#CC(=O)O | 213 ± 3 |  |
| C[C@H]1N=C[C@@H](C(=O)O)N1 | 370 ± 3 |  |

**C=CC(=C)C(C)(CC)N=N**

| product | barrier (kJ/mol) | kind |
|---|---|---|
| C=C/C(C)=C(/C)CC.N#N | 41 ± 3 | loss of nitrogen |
| C=C=CCN/N=C(\C)CC | 171 ± 3 | [3,3] sigmatropic shift |
| C=C.C=C/C(C)=C(/C)N=N | 257 ± 3 | loss of ethylene |